Dissociation, calculated (electronic energies, gas phase; products in contact; closed-shell steps only)

barrier, reaction energy in kcal/mol
C[C@H]1NN[C@@](O)(Br)N1C>>CC1NNC(O)=[N+]1C.[Br-]  0.4 ± 0.6  -16.7 ± 0.7
C/C(N)=C(/CSP)C(C)(N)Cl>>CC(=[NH2+])/C(CSP)=C(\C)N.[Cl-]  8.3 ± 0.8  -1.3 ± 0.8
NC1=COCC1(N)Cl>>NC1=COCC1=[NH2+].[Cl-]  9.4 ± 0.6  -1.5 ± 0.6
O/C=C(/ON=S)ONP>>[NH+]#[PH2].[O-]/C(=C\O)ON=S  15.2 ± 0.7  -4.6 ± 2.1
COON=C(C)C>>CC(C)=[N+]=O.C[O-]  22.1 ± 2.1  +20.8 ± 2.1
C=CSC(C)(F)SC>>C=C/[S+]=C(\C)F.C[S-]  72.0 ± 2.1  +71.4 ± 2.1